Computed reactions and their energies (gas phase, no zero-point energy; reactants and products apart; ±0.03 eV)

# CBN1[C@H](Br)O[C@H]1CN

| product | reaction energy (eV) |
|---|---|
| C[BH-](Br)/[N+](C=O)=C\CN | -0.68 |
| CB/N=C\Br.NCC=O | 0.48 |
| CBOC(CN)/N=C\Br | -0.48 |

# CN=[N+]=[N-].O=[N+]([O-])/C=C/CO

| product | reaction energy (eV) |
|---|---|
| CN1N=N[C@H]([N+](=O)[O-])[C@H]1CO | -1.11 |

# C=C(CC)/C(=N\C)NOC

| product | reaction energy (eV) |
|---|---|
| C=C(CC)C(=N)NC.C=O | -1.33 |

# C[BH-](C)/[NH+]=C(\C)C(F)F

| product | reaction energy (eV) |
|---|---|
| CB(C)NC(C)C(F)F | -1.72 |
| C[B-]1(C)[NH2+]C1(C)C(F)F | -0.47 |
| C=C([NH2+][BH-](C)C)C(F)F | 0.24 |